Isomers by computed energy, kcal/mol (gas phase, electronic energies; best shapes found; ±0.6 kcal/mol)

C=C=C1CC(=O)OCN1C < CC#CCC(=O)O/C=N/C < C=C=C(CC=O)N(C)C=O < C=C=C(CC(=O)OC)N=C < C=C=C1C=C(O)OCN1C
0.0, 2.6, 3.4, 9.2, 13.8

CSC/C(C)=C\C(=S)C=O < CSC/C(C)=C/C(=S)C=O < CSCC(C)=C=C(S)C=O < CSC1C(C)=C1/C(S)=C\O < CSC/C(C)=C1/C(=S)C1O
0.0, 1.4, 12.8, 31.1, 36.7

C=C(N)S[SiH2]O < NC1([SiH2]O)CS1 < N[C@]1(S)C[Si@@H]1O
0.0, 15.2, 29.9

CC1=NC1([SiH3])CC(=O)O < CC1=C(N(O)[SiH3])CC1=O < C=C1C(=O)CC1([SiH3])NO < C[C@]12C(=O)C[C@@]1([SiH3])N2O < C=C([SiH3])N(O)C(C)=C=O < CC1=C(O)CC1([SiH3])N=O
0.0, 22.9, 46.0, 48.3, 50.7, 55.8

NC1(Cl)CON=C1Cl < NC(CN=O)=C(Cl)Cl < C=C(N)C(Cl)(Cl)N=O
0.0, 24.2, 27.4

CSc1coc(C)c1 < C=C1C=C(SC)CO1 < C[C@H]1C=C2SC[C@@H]2O1 < C=C=C/C(=C\O)SC
0.0, 12.1, 28.3, 37.3